Loss of methane, calculated (gas phase, electronic energies; products apart, ions in contact; closed-shell steps only; from a machine-learned potential)

barrier, reaction energy in eV
CN(C)C[SH+]C(C)(C)C | C.CC(C)=[S+]CN(C)C | 2.73 ± 0.03 | 0.47 ± 0.03
CC[C@@]1(C)N=CC[C@H]1OC | C.CCC1=NC=CC1OC | 3.40 ± 0.03 | 0.92 ± 0.03
CC1=CC(C)(F)OC1 | C.Cc1coc(F)c1 | 3.54 ± 0.02 | 0.72 ± 0.02
CNC1=C(C)NC(C)C1 | C.CNC1=C(C)N=CC1 | 3.57 ± 0.09 | 0.49 ± 0.03
C[C@]1(O)CCC[C@@]1(C)O | C.CC1(O)CCCC1=O | 4.04 ± 0.02 | 0.35 ± 0.02
CSN(C)C/C(C)=C(/C)N | C.CSN(C)CC(C)=C=N | 4.65 ± 0.09 | 1.18 ± 0.03